Isomers by computed energy, kcal/mol (electronic energies, gas phase; best shapes found; from a machine-learned potential)

C=C1SCCP1O < [CH2-]C1=P2(O)C(C)[S+]12 < C=CP(=[OH+])=C(C)[S-] < C=CP(O)C(=C)S < C=C([S-])P(=[OH+])=CC
0.0, 8.7 ± 0.5, 13.2 ± 0.5, 19.6 ± 0.5, 40.0 ± 0.5

COC1=CC/1=[S+]/[BH2-]C(=S)Cl < COC1=CC/1=[S+]\[BH2-]C(=S)Cl < COC1=C2C1[S+]2[BH2-]C(=S)Cl
0.0, 1.6 ± 0.7, 44.1 ± 0.7

NC(=O)C(=O)CC(=O)C1CCC1 < C=CC/C=C(\O)CC(=O)C(N)=O < NC(=O)C(=O)/C=C(/O)C1CCC1 < N=C(O)C(=O)CC(=O)C1CCC1 < O=C(CC1(O)NC1=O)C1CCC1
0.0, 4.8 ± 0.8, 5.1 ± 0.8, 15.3 ± 0.8, 41.2 ± 0.8

C=C1OC=NC(C)/C1=C(/F)Cl < C=C1/C(=C(/F)Cl)C(C)N1C=O < C=C=C1[C@@H](C)N=CO[C@@]1(F)Cl < C=C1[C@@H]2[C@](F)(Cl)OC=N[C@]12C < C=C/N=C\OC(F)(Cl)C#CC < C=C=C1[C@@H](C)N[C]O[C@@]1(F)Cl
0.0, 5.1 ± 0.8, 8.6 ± 0.8, 11.3 ± 0.8, 33.5 ± 0.8, 39.9 ± 0.8

N#CC(=O)CC(=O)Br < N#C/C(O)=C\C(=O)Br < N#CC(=O)/C=C(\O)Br < C=C(C#N)OC(=O)Br < N#CC(=O)C(=O)CBr < C=C(Br)OC(=O)C#N
0.0, 2.6 ± 0.6, 2.7 ± 0.6, 7.0 ± 0.6, 10.7 ± 0.6, 15.4 ± 0.6

S=C1CN=CSN1 < SC1=NSC=NC1 < SC1=CN=CSN1 < C=NCSN=C=S < N=C1CN(C=S)S1
0.0, 0.4 ± 0.5, 10.3 ± 0.5, 14.6 ± 0.5, 15.8 ± 0.5

N=C(N)C(Br)=C=O < NC1=C(Br)C(=O)N1 < N=C1NC(O)=C1Br
0.0, 2.5 ± 0.5, 19.4 ± 0.5

N#Cc1ccc(/C(O)=C/C(=O)CCl)cc1 < N#Cc1ccc(C(=O)CC(=O)CCl)cc1 < N#CC1=C[C@@H]2C3=C[C@H]1O[C@@]2(CCl)CC3=O
0.0, 4.1 ± 1.1, 56.4 ± 1.1

CC1=NSC(C)(O)C1 < C=C(C)NSC(C)=O < CC(=N)COC(C)=S < C=C1OC(C)(C)NS1 < C=C1CC(C)(O)SN1 < C=C(C)NSC(=C)O
0.0, 9.0 ± 0.6, 9.3 ± 0.6, 13.9 ± 0.6, 15.6 ± 0.6, 27.7 ± 0.6

C[C@@H]1C[C@](O)(Br)CC1=O < CC(C)C(=O)CC(=O)Br < CC(C)C(=O)/C=C(\O)Br < CC(C)=C(O)CC(=O)Br < CC(C)C(=O)C(Br)C=O
0.0, 3.6 ± 0.6, 7.8 ± 0.6, 12.5 ± 0.6, 15.6 ± 0.7